[R]CC#N: computed barriers for 16 substituents R (electronic energies, gas phase; closed-shell steps only; lowest routes found; ±0.5 kcal/mol)

R = propargyl: C#CCCC#N → C#CCC=C=N

barrier, kcal/mol
N#CCC=O → N=C=CC=O: 82
N#CCC(=O)O → N=C=CC(=O)O: 84
CC(=O)CC#N → CC(=O)C=C=N: 84
N#CCC(N)=O → N=C=CC(N)=O: 88
N#CC[SiH3] → N=C=C[SiH3]: 88
C[Si](C)(C)CC#N → C[Si](C)(C)C=C=N: 89
N#CCB(O)O → N=C=CB(O)O: 89
CP(C)CC#N → CP(C)C=C=N: 89
N#CCC1CO1 → N=C=CC1CO1: 90
N#CCCF → N=C=CCF: 91
COCCC#N → COCC=C=N: 92
N#CCCO → N=C=CCO: 93
CCC#N → CC=C=N: 93
C=CCCC#N → C=CCC=C=N: 93
C#CCCC#N → C#CCC=C=N: 94
N#CCCN → N=C=CCN: 94